Calculated relative energies of isomers, kcal/mol (electronic energies, gas phase; best shapes found; from a machine-learned potential, ±0.6 kcal/mol)

C=CSS/C(C)=C(/C=N)CS  0.0
CC(=S)C(C=N)(CS)CC=S  6.4
C=CSS[C@H]1C[C@]1(C=N)CS  9.4

---

C#CC(N)(C=O)C(C)(C)O  0.0
C=C1NC1(C=O)C(C)(C)O  2.3
C#C[C@]1(N)[C@H](O)OC1(C)C  8.3
C#C[C@]1(C(C)(C)O)N[C@@H]1O  14.0

---

C[C@H](F)C[C@H]1COCN1  0.0
C=N[C@H](CO)C[C@H](C)F  5.8
[CH2-][NH+]1CC(F)CC1CO  53.4

---

C=C1CC(=O)CN1CC  0.0
C=C1CC(O)=CN1CC  13.0
C=CCC(=O)C/N=C\C  16.2
C=C1C=C([O-])C[NH+]1CC  27.5

---

O=CNCC(O)Cl  0.0
OC/N=C/C(O)Cl  24.8
OC(CCl)N1CO1  69.5
OC(Cl)CN1CO1  71.0

---

C=C1NC(C)(F)NN=C1C  0.0
C/C(F)=N/C(C)=C(\C)N=N  21.0
C=C(/N=C(/C)F)/C(C)=N\N  21.2